Calculated reaction energies (gas phase, electronic energies; relative to separate molecules; products apart, ions in contact; closed-shell steps only; from a machine-learned potential, ±0.6 kcal/mol)

From CCOC(C)F.S=C1CSCO1
- CCOC(C)OCSCC(F)=S: energy change +6 kcal/mol
- C[C@H](F)O[C@H](C)C(=S)CSCO: energy change -7 kcal/mol

---

From C[C@@H](N)C[C@H](N)CNS
- CC(N)C/C=C/NS.N: energy change +14 kcal/mol  (loss of ammonia)
- CC(N)/C=C/CNS.N: energy change +16 kcal/mol  (loss of ammonia)
- CC(N)CNS.CC=N: energy change +17 kcal/mol

---

From CC(C#N)(CS)C(=N)Br
- Br.CC1(C#N)CSC1=N: energy change +12 kcal/mol  (loss of hydrogen bromide)
- C[C@@]1(C#N)CS[C@@]1(N)Br: energy change +1 kcal/mol
- Br.CC(C#N)(C#N)CS: energy change +9 kcal/mol  (loss of hydrogen bromide)
- CC(=C=N)CS.N#CBr: energy change +45 kcal/mol
- CC1(C(=N)Br)[C]NSC1: energy change +39 kcal/mol
- CC1(C(=N)Br)CSC1=N: energy change +4 kcal/mol

---

From C=C(S)CC1(C)CC1
- CC(=S)CC1(C)CC1: energy change -4 kcal/mol  ([1,3] hydrogen shift)
- CC1(CC2CS2)CC1: energy change -1 kcal/mol
- C=C(C)S.C=C1CC1: energy change +37 kcal/mol
- C=C=S.CC1(C)CC1: energy change +25 kcal/mol
- C=C=CC1(C)CC1.S: energy change +34 kcal/mol  (loss of hydrogen sulfide)

---

From C=CO/N=C(\C)N
- C/C(N)=N\CC=O: energy change -38 kcal/mol  ([1,3] shift of a group)
- C=CONC(C)=N: energy change +8 kcal/mol  ([1,3] hydrogen shift)
- C=C(N)N1OC1C: energy change +16 kcal/mol
- CC(=N)N1OC1C: energy change +8 kcal/mol
- C#C.CC(N)N=O: energy change +53 kcal/mol  (loss of acetylene)

---

From C=C(N)C(=S)SC
- CSC1=C(N)CS1: energy change +11 kcal/mol  (ring closure (ring of 4))
- CSCC(N)=C=S: energy change +21 kcal/mol  ([1,3] shift of a group)
- CSC1(S)CC1=N: energy change +33 kcal/mol
- C=C1NC1(S)SC: energy change +39 kcal/mol
- CCC(=[NH2+])C(=S)[S-]: energy change +4 kcal/mol  ([1,4] shift of a group)

---

From OCCCCNCO
- C=O.NCCCCO: energy change +17 kcal/mol  (loss of formaldehyde)
- C=NCCCCO.O: energy change +8 kcal/mol  (loss of water)
- C=CCCNCO.O: energy change +11 kcal/mol  (loss of water)
- C=O.CCCNCO: energy change +18 kcal/mol  (loss of formaldehyde)

---

From COC#CC1(F)CN1C
- C=NCC(F)=C=COC: energy change -20 kcal/mol
- COC1=C=C(F)CN1C: energy change -25 kcal/mol  ([1,3] shift of a group)
- CC(=C=O)C1(F)CN1C: energy change -42 kcal/mol  ([1,3] shift of a group)
- C/N=C\C(F)=C=COC: energy change -21 kcal/mol

---

From FC/N=C\Br.FC1=NC2=C(N1)S2
- F/C=N\[C@@H](Br)[C@@]12NC(F)=N[C@@H]1S2: energy change -79 kcal/mol  (addition)

---

From COCC1C(=O)NC(=O)/C1=C1\C=CC=[S+]1
- C=O.C[s+]1cccc1C1=CC(=O)NC1=O: energy change +17 kcal/mol  (loss of formaldehyde)

---

From N#CC1=C2CON12
- N#CC1=NC12CO2: energy change -68 kcal/mol  ([1,3] shift of a group)

---

From CC[C@@H]1C(=O)[C@]1(C)S
- CC/C=C(/C)S.[C-]#[O+]: energy change -20 kcal/mol  (retro-[2+1] cycloaddition)